Calculated relative energies of isomers, kcal/mol (gas phase, electronic energies; best shapes found)

isomer,energy
C=CC/C(O)=C/C(=O)S(C)(=O)=O,0.0
C=CCC(=O)CC(=O)S(C)(=O)=O,4.7 ± 0.8
C=C/C=C(/O)CC(=O)S(C)(=O)=O,9.8 ± 0.8
C=CCC(=O)CC1(O)CS1(=O)=O,28.7 ± 0.8
C=CCC1(O)CC(=O)S(=C)(=O)O1,46.7 ± 0.8
C=CCC(=O)CC(=O)S(=C)(=O)O,47.2 ± 0.9

---

isomer,energy
CC1CC(=O)[Si](C)(C)O1,0.0
C[Si](C)(C)/C(O)=C/C=O,21.7 ± 0.6
C[Si](C)(C)C(=O)/C=C\O,24.3 ± 0.6
C[Si](C)(C)/C(O)=C\C=O,29.9 ± 0.6
C[Si](C)(C)C(=O)CC=O,29.9 ± 0.6
C[Si](C)(C)C(=O)/C=C/O,32.8 ± 0.6

---

isomer,energy
O=C(CC(=O)c1ccco1)OC(F)(F)F,0.0
O=C1C=C(OC(F)(F)F)OC12CC=CO2,21.1 ± 1.1
O=C1C=C(OC(F)(F)F)OC12C=CCO2,23.4 ± 1.1
O=CC=C=CC(=O)CC(=O)OC(F)(F)F,32.0 ± 1.1
O=CCC#CC(=O)CC(=O)OC(F)(F)F,37.9 ± 1.1
C=C(OC1C=COC1=C=O)OC(F)(F)F,66.5 ± 1.1

---

isomer,energy
C[C@H]1[C@H]2CC=N[C@@H]1P2F,0.0
C=CC1CCN=CP1F,8.0 ± 0.6
C=C/C=C\C/N=C\PF,31.7 ± 0.6

---

isomer,energy
O=C1[C@@H](O)[C@@H]2CS[C@H]12,0.0
O=C[C@]1(O)[C@@H]2CS[C@@H]21,8.8 ± 0.6
O[C@]12O[C@H]1[C@@H]1CS[C@@H]12,20.7 ± 0.6

---

isomer,energy
CC/C(S)=C/Cl,0.0
CC(C=S)CCl,1.2 ± 0.4
CCC(Cl)C=S,1.3 ± 0.4
C/C=C(/S)CCl,1.4 ± 0.4
C[C@@H]1[C@H](S)[C@H]1Cl,10.6 ± 0.4

---

isomer,energy
FC1=CCC(S)=C1S,0.0
FC1=C(S)C(S)=CC1,2.0 ± 0.6
FC1=C(S)C(S)C=C1,2.9 ± 0.6
FC1=CCC(=S)C1S,3.5 ± 0.6

---

isomer,energy
CNC(C)OC=O,0.0
CNC1COCO1,20.6 ± 0.5
C=C(NC)OCO,24.3 ± 0.5
C/N=C/COCO,26.8 ± 0.5
C[NH2+]C1[CH-]OCO1,88.1 ± 0.5

---

isomer,energy
N#CC/C(CO)=N/O,0.0
N=C1C=C(NO)CO1,3.9 ± 0.6
N#C/C=C(\CO)NO,7.3 ± 0.6
N#CCC1(NO)CO1,21.8 ± 0.6
N=C=C/C(=C/O)NO,33.9 ± 0.6

---

isomer,energy
Cc1occ(N)[o+]1,0.0
CC1=[O+]C(=N)CO1,3.2 ± 0.5
CC(=[OH+])OCC#N,12.8 ± 0.5
C=C(O)OCC#[NH+],39.9 ± 0.5